Computed reactions and barriers (gas phase, electronic energies; reactants and products apart; closed-shell steps only; from a machine-learned potential)

reactant: C1C[CH:2]=C([SH:1])S1.CN(C)[C:3](N)=[O:4]
product: CN(C)[C@@H:3](N)[O:4][C@@H:2]1CCSC1=[S:1]
bonds: broken S1-H5; formed C2-O4, H5-C3
barrier: 55.0 ± 1.0 kcal/mol
reaction energy: 8.3 ± 0.8 kcal/mol

reactant: C[CH:1]([NH2:2])[N:3]1NCC(=S)S1
product: C[CH:1]=[NH:2].S=C1CN[NH:3]S1
bonds: broken C1-N3, N2-H4; formed N3-H4
barrier: 55.2 ± 0.6 kcal/mol
reaction energy: 24.1 ± 0.6 kcal/mol

reactant: CC(N)[N:1]1N[CH2:2]C(=S)S1
product: CC(N)[NH+:1]1N[CH:2]=C([S-])S1
bonds: broken C2-H3; formed N1-H3
barrier: 58.3 ± 0.6 kcal/mol
reaction energy: 37.7 ± 0.6 kcal/mol

reactant: N[CH:2]([CH3:1])[N:3]1NCC(=S)S1
product: N[CH:2]=[CH2:1].S=C1CN[NH:3]S1
bonds: broken C1-H4, C2-N3; formed N3-H4
barrier: 67.2 ± 0.6 kcal/mol
reaction energy: 27.1 ± 0.6 kcal/mol

reactant: CC(N)N1N[CH2:1]C(=[S:2])S1
product: CC(N)N1N[CH:1]=C([SH:2])S1
bonds: broken C1-H3; formed S2-H3
barrier: 71.7 ± 0.6 kcal/mol
reaction energy: 9.3 ± 0.6 kcal/mol

reactant: FCC(C(S)=[S:2])=[CH2:1]
product: FCC1=C(S)[S:2][CH2:1]1
bonds: formed C1-S2
barrier: 31.1 ± 0.5 kcal/mol
reaction energy: 5.7 ± 0.5 kcal/mol

reactant: FC[C:2](C(=[S:3])[SH:4])=[CH2:1]
product: FC[C:2]1([CH3:1])C(=[S:4])[S:3]1
bonds: broken S4-H5; formed C1-H5, C2-S3
barrier: 42.6 ± 2.1 kcal/mol
reaction energy: 0.3 ± 0.5 kcal/mol

reactant: S=C(S)[C:2](=[CH2:1])[CH2:3][F:4]
product: S=C(S)[C:2]1([F:4])[CH2:1][CH2:3]1
bonds: broken C3-F4; formed C1-C3, C2-F4
barrier: 74.8 ± 2.1 kcal/mol
reaction energy: 4.7 ± 0.5 kcal/mol

reactant: C=C[C@@H:1](N)[C@:2](N)(CN)[Cl:3]
product: C=C/[C:1](N)=[C:2](\N)CN.[ClH:3]
bonds: broken C1-H4, C2-Cl3; formed Cl3-H4
barrier: 26.3 ± 0.6 kcal/mol
reaction energy: 17.0 ± 0.6 kcal/mol

reactant: NC[C@:3](Cl)([C@H:2](N)C=[CH2:1])[NH2:4]
product: N/[CH:2]=C/[CH3:1].NC[C:3](Cl)=[NH:4]
bonds: broken C2-C3, N4-H5; formed C1-H5
barrier: 58.0 ± 0.6 kcal/mol
reaction energy: 17.7 ± 0.6 kcal/mol

reactant: N[C@H:2](C=[CH2:1])[C@@:3](N)(Cl)[CH2:4]N
product: N/[C:3](Cl)=[CH:4]/N.N/[CH:2]=C/[CH3:1]
bonds: broken C2-C3, C4-H5; formed C1-H5
barrier: 67.0 ± 0.6 kcal/mol
reaction energy: 23.5 ± 0.6 kcal/mol

reactant: NC[C@](N)(Cl)[C@@H]([CH:2]=[CH2:1])[NH2:3]
product: NC[C@](N)(Cl)[C@H]1[C@H:2]([CH3:1])[NH:3]1
bonds: broken N3-H4; formed C1-H4, C2-N3
barrier: 82.7 ± 0.6 kcal/mol
reaction energy: 8.7 ± 0.6 kcal/mol

reactant: C=C[C@@H:1](N)[C@@:2](Cl)(CN)[NH2:3]
product: C=C[CH2:1]N.NC[C:2](Cl)=[NH:3]
bonds: broken C1-C2, N3-H4; formed C1-H4
barrier: 99.9 ± 0.7 kcal/mol
reaction energy: 23.9 ± 0.6 kcal/mol

reactant: COCO/[CH:2]=C/C(N)=[CH2:1]
product: COCO[CH:2]1C=C(N)[CH2:1]1
bonds: formed C1-C2
barrier: 37.1 ± 0.6 kcal/mol
reaction energy: 9.5 ± 0.6 kcal/mol

reactant: COCO/C=C/C(=[CH2:1])[NH2:2]
product: COCO/C=C/C([CH3:1])=[NH:2]
bonds: broken N2-H3; formed C1-H3
barrier: 65.0 ± 0.6 kcal/mol
reaction energy: -4.5 ± 0.6 kcal/mol

reactant: C=C([NH2:1])/[CH:2]=C/OCOC
product: C=C([NH3+:1])/[C-:2]=C/OCOC
bonds: broken C2-H3; formed N1-H3
barrier: 74.0 ± 0.6 kcal/mol
reaction energy: 68.2 ± 0.6 kcal/mol

reactant: C=C(N)/[CH:1]=[CH:2]/[O:3]COC
product: C=C(N)[C:1]#[CH:2].COC[OH:3]
bonds: broken C1-H4, C2-O3; formed O3-H4
barrier: 85.1 ± 0.6 kcal/mol
reaction energy: 31.1 ± 0.6 kcal/mol

reactant: CO[CH2:3]O/[CH:2]=C/C(N)=[CH2:1]
product: CO[C@H:3]1O[C@H:2]1/C=C(\N)[CH3:1]
bonds: broken C3-H4; formed C1-H4, C2-C3
barrier: 94.5 ± 0.7 kcal/mol
reaction energy: 2.1 ± 0.7 kcal/mol

reactant: CO[C@@:1]1(C)[O:2][P:3]2C[C@@H:4]12
product: CO/[C:1](C)=[CH:4]\C[P:3]=[O:2]
bonds: broken C1-O2, P3-C4
barrier: 23.1 ± 0.6 kcal/mol
reaction energy: -5.3 ± 0.6 kcal/mol

reactant: C[O:1][C@:2]1(C)[C@@H]2C[P:4]2[O:3]1
product: C[O:1][P:4]1CC1[C:2](C)=[O:3]
bonds: broken O1-C2, O3-P4; formed O1-P4
barrier: 65.9 ± 0.6 kcal/mol
reaction energy: -12.8 ± 0.6 kcal/mol

reactant: C[C@@H:1]1C2=C(F)[C@H:2]21
product: C/[CH:1]=C1C(F)=[CH:2]\1
bonds: broken C1-C2
barrier: 36.9 ± 0.4 kcal/mol
reaction energy: -14.9 ± 0.4 kcal/mol

reactant: C[C@@H:1]1[C:2]2=C(F)[C@@H:3]12
product: C[C:1]1=[CH:2]C(F)=[CH:3]1
bonds: broken C1-H4, C2-C3; formed C2-H4
barrier: 44.7 ± 0.4 kcal/mol
reaction energy: -16.1 ± 0.4 kcal/mol

reactant: OC/C(=N\CCl)[CH:1]([SH:2])[SH:3]
product: OC/C(=N\CCl)[CH:1]=[S:2].[SH2:3]
bonds: broken C1-S3, S2-H4; formed S3-H4
barrier: 44.0 ± 0.7 kcal/mol
reaction energy: 17.3 ± 0.6 kcal/mol

reactant: OC/C(=N\[CH2:1]Cl)[CH:2](S)[SH:3]
product: OCC(/N=[CH:1]/Cl)=[CH:2]/S.[SH2:3]
bonds: broken C1-H4, C2-S3; formed S3-H4
barrier: 54.8 ± 2.1 kcal/mol
reaction energy: 14.4 ± 0.6 kcal/mol

reactant: OC/C(=[N:1]\CCl)[CH:2](S)S
product: OCC([NH:1]CCl)=[C:2](S)S
bonds: broken C2-H3; formed N1-H3
barrier: 59.8 ± 0.6 kcal/mol
reaction energy: -5.0 ± 0.6 kcal/mol

reactant: SC(S)/[C:2](C[OH:1])=[N:3]/CCl
product: SC(S)[C:2]1([NH:3]CCl)C[O:1]1
bonds: broken O1-H4; formed O1-C2, N3-H4
barrier: 67.4 ± 0.6 kcal/mol
reaction energy: 8.4 ± 0.6 kcal/mol

reactant: SC(S)/[C:3](=N/CCl)[CH2:2][OH:1]
product: SC(S)/[CH:3]=N/CCl.[O:1]=[CH2:2]
bonds: broken O1-H4, C2-C3; formed C3-H4
barrier: 97.2 ± 0.6 kcal/mol
reaction energy: 20.2 ± 0.6 kcal/mol